Isomers, calculated energies in kJ/mol (electronic energies, gas phase; best shapes found; from a machine-learned potential)

CC1=CC(=N)C(C)(C)O1  0
C=C(C)C(=N)CC(C)=O  45 ± 3
C=C1CC(=N)C(C)CO1  67 ± 3
C=C1COC(C)CC1=N  71 ± 3
C=C(O)CC(=N)C(=C)C  87 ± 3
CC(=O)CC1=NC1(C)C  135 ± 3
C=C(C)OCC(C)=C=N  173 ± 3
CC1=C2CC(C)(N2)OC1  345 ± 3

---

C=C=C(CO)C(C)Br  0
C/C=C1\CC1(Br)CO  27 ± 2
C[C@@H](Br)[C@H]1C[C@@]12CO2  63 ± 2
C[C@@H](Br)[C@@H]1C[C@]12CO2  64 ± 2
CC(Br)C1=C(CO)C1  82 ± 2

---

C=C(C)C1=CCC1  0
CC(C)=C1C=CC1  10 ± 1
C=CC=C=C(C)C  21 ± 1
CC(C)C1=CC=C1  165 ± 1

---

C/[O+]=C(\O)CF  0
C[OH+]C(=O)CF  87 ± 2
CO/C([OH2+])=C/F  205 ± 2

---

CCC[C@@H](O)[C@@](C)(C#N)NC  0
CN[C@]1(C)C(=N)[C@@H](C)C[C@H]1O  10 ± 3
CCC[C@H]1OC(=N)[C@@]1(C)NC  53 ± 3

---

C[SiH2]C#[NH+]  0
[NH+]#CC[SiH3]  52 ± 1
C=C=[NH+][SiH3]  60 ± 1
[NH2+]=C=C[SiH3]  89 ± 1

---

C=C[C@@H](N)[C@](N)(S)[SiH2]O  0
NC(=S)[C@H](N)[C@H]([SiH3])CO  89 ± 3
N[C@@H]1[C@@H](CO)[SiH2][C@@]1(N)S  151 ± 3
N[C@@H]1[C@@H](CO)[SiH2][C@@]1([NH3+])[S-]  225 ± 3

---

CC/C=C(\C)C[SiH2]C(N)=O  0
C[C@@H]1C[C@@]2(C)C[Si@@H]1[C@H](N)O2  23 ± 3
C/C=C/[C@@]1(C)C[SiH2][C@H](N)O1  78 ± 3
C/C=C/C(C)(O)C[SiH2]C=N  110 ± 3
C/C=C/[C@@]1(C)C[SiH-][C@H]([NH3+])O1  273 ± 3

---

CC(C)C#[NH+]  0
CCCC#[NH+]  7 ± 1
CCC=C=[NH2+]  49 ± 1

---

CC#CC(C)(CC)C(C)=O  0
C=C(O)C(C)(C#CC)CC  47 ± 2
C=C=C1[C@@](C)(O)[C@]1(C)CC  133 ± 2